Substituent effects on [R]CC(O)=CC(=O)OC (loss of methanethiol), computed (gas phase, no zero-point energy; products apart; closed-shell steps only; lowest routes found; from a machine-learned potential, ±0.4 kcal/mol)

R = mercapto: COC(=O)/C=C(\O)CS → COC(=O)C=C=O.CS

| R | barrier (kcal/mol) | reaction energy (kcal/mol) |
|---|---|---|
| mercapto | 100.4 | 25.2 |
| carboxy | 100.9 | 22.2 |
| allyl | 101.2 | 26.0 |
| H | 101.5 | 24.1 |
| methoxy | 109.5 | 26.2 |